Calculated reactions (gas phase, electronic energies; reactants and products apart; closed-shell steps only; machine-learned potential)

CP/C(=C/C=[CH:1]/C)[OH:2] → CPC(/C=C\[CH2:1]C)=[O:2] ([1,5] hydrogen shift): broken O2–H3; formed C1–H3; barrier 110 ± 2 kJ/mol; reaction energy -24 ± 2 kJ/mol

C/C=C/C=C(\[OH:1])[PH:2]C → C/C=C/C=C(\[O-:1])[PH2+:2]C ([1,3] hydrogen shift): broken O1–H3; formed P2–H3; barrier 202 ± 2 kJ/mol; reaction energy 98 ± 2 kJ/mol

CP/[C:2](O)=C/C=[CH:1]/C → CP[C@@:2]1(O)C=C[C@@H:1]1C (ring closure (ring of 4)): formed C1–C2; barrier 225 ± 2 kJ/mol; reaction energy 64 ± 2 kJ/mol

CP/C(=C/C=[CH:1]/C)[OH:2] → CPC(/C=C/[CH2:1]C)=[O:2] ([1,5] hydrogen shift): broken O2–H3; formed C1–H3; barrier 241 ± 2 kJ/mol; reaction energy -32 ± 2 kJ/mol

C/C=C/C=[C:1](\[OH:2])[PH:3]C → C/C=C/C=[C:1]=[P:3]C.[OH2:2] (loss of water): broken C1–O2, P3–H4; formed O2–H4; barrier 270 ± 2 kJ/mol; reaction energy 93 ± 2 kJ/mol

* * *

CC1(C)C[N:1](C)[CH:2]1[NH2:3] → CC(C)(C[NH:1]C)[CH:2]=[NH:3] (rearrangement): broken N1–C2, N3–H4; formed N1–H4; barrier 225 ± 2 kJ/mol; reaction energy -12 ± 2 kJ/mol

CC1(C)C[N:2]([CH3:1])[CH:3]1N → CC(C)(C[N:2]=[CH2:1])[CH2:3]N (rearrangement): broken C1–H4, N2–C3; formed C3–H4; barrier 258 ± 9 kJ/mol; reaction energy -11 ± 2 kJ/mol

CC1(C)[CH2:2][N:1](C)[CH:3]1N → CC(C)(/[CH:2]=[N:1]/C)[CH2:3]N (rearrangement): broken N1–C3, C2–H4; formed C3–H4; barrier 275 ± 3 kJ/mol; reaction energy -21 ± 2 kJ/mol

C[N:1]1[CH2:2][C:3](C)(C)[CH:4]1N → C/[N:1]=[CH:4]\N.C[C:3](C)=[CH2:2] (retro-[2+2] cycloaddition): broken N1–C2, C3–C4; barrier 291 ± 9 kJ/mol; reaction energy 34 ± 2 kJ/mol

CN1C[C:1](C)(C)[CH:2]1[NH2:3] → CN(C[CH:1](C)C)[CH:2]=[NH:3] (rearrangement): broken C1–C2, N3–H4; formed C1–H4; barrier 374 ± 2 kJ/mol; reaction energy -46 ± 2 kJ/mol

* * *

C[C:1]1([O:2][NH2:3])[CH2:4][N:5]1O → C/[C:1]([CH2:4][NH2+:3][O-:2])=[N:5]\O (rearrangement): broken C1–O2, C4–N5; formed N3–C4; barrier 223 ± 2 kJ/mol; reaction energy -26 ± 2 kJ/mol

CC1(ON)[CH2:1][N:2]1[OH:3] → CC(ON)([CH3:1])[N:2]=[O:3] (rearrangement): broken C1–N2, O3–H4; formed C1–H4; barrier 235 ± 9 kJ/mol; reaction energy -45 ± 2 kJ/mol

CC1(ON)[CH2:1][N:2]1[OH:3] → CC1(ON)[CH:1]=[N:2]1.[OH2:3] (loss of water): broken C1–H4, N2–O3; formed O3–H4; barrier 275 ± 2 kJ/mol; reaction energy -53 ± 2 kJ/mol

N[O:3][C:2]1([CH3:1])CN1O → N[OH:3].ON1C[C:2]1=[CH2:1] (fragmentation): broken C1–H4, C2–O3; formed O3–H4; barrier 325 ± 2 kJ/mol; reaction energy 137 ± 2 kJ/mol

* * *

C[CH2:1][O:2][CH:3](C)C#[C:4]Br → C[CH:1]=[O:2].C[CH:3]=C=[CH:4]Br (loss of acetaldehyde): broken C1–H5, O2–C3; formed C4–H5; barrier 187 ± 2 kJ/mol; reaction energy -7 ± 2 kJ/mol

CC[O:1][CH:2](C#CBr)[CH3:3] → BrC#C[CH:2]=[CH2:3].CC[OH:1] (loss of ethanol): broken O1–C2, C3–H4; formed O1–H4; barrier 297 ± 2 kJ/mol; reaction energy 68 ± 2 kJ/mol

CC(C#CBr)[O:3][CH2:2][CH3:1] → CC(C#CBr)[OH:3].[CH2:1]=[CH2:2] (loss of ethylene): broken C1–H4, C2–O3; formed O3–H4; barrier 308 ± 2 kJ/mol; reaction energy 80 ± 2 kJ/mol

C[CH:4](C#[C:5]Br)[O:3][CH2:2][CH3:1] → C[CH:4]=C=[C:5](Br)[CH3:1].[CH2:2]=[O:3] (loss of formaldehyde): broken C1–C2, O3–C4; formed C1–C5; barrier 371 ± 2 kJ/mol; reaction energy 12 ± 2 kJ/mol

* * *

C[C@@H]([C@H](O)[C@H](O)[C:2](C)=[CH2:1])[OH:3] → C[C@H]1[C@H](O)[C@H](O)[C:2](C)([CH3:1])[O:3]1 (rearrangement): broken O3–H4; formed C1–H4, C2–O3; barrier 243 ± 2 kJ/mol; reaction energy -49 ± 2 kJ/mol

C[C@H](O)[C@@H]([C@H](O)[C:2](C)=[CH2:1])[OH:3] → C[C@H](O)[C@H]1[C@H](O)[C:2](C)([CH3:1])[O:3]1 (rearrangement): broken O3–H4; formed C1–H4, C2–O3; barrier 276 ± 2 kJ/mol; reaction energy 20 ± 2 kJ/mol

C=C(C)[C@@H](O)[C@@H](O)[C@H:1]([CH3:2])[OH:3] → C=C(C)[C@@H](O)[C@@H](O)[CH:1]=[CH2:2].[OH2:3] (loss of water): broken C1–O3, C2–H4; formed O3–H4; barrier 309 ± 2 kJ/mol; reaction energy 74 ± 2 kJ/mol

C=C(C)[C@@H:1]([OH:2])[C@@H:3](O)[C@H](C)O → C=C(C)/[CH:1]=[C:3](\O)C(C)O.[OH2:2] (loss of water): broken C1–O2, C3–H4; formed O2–H4; barrier 313 ± 2 kJ/mol; reaction energy 30 ± 2 kJ/mol

C[C:2]([C@@H](O)[C@@H](O)[C@@H](O)[CH3:3])=[CH2:1] → C[C:2]1([CH3:1])[C@@H](O)[C@@H](O)[C@@H](O)[CH2:3]1 (rearrangement): broken C3–H4; formed C1–H4, C2–C3; barrier 407 ± 2 kJ/mol; reaction energy -48 ± 2 kJ/mol

* * *

CC[C:1]1=N[C:2]1(N)C=O → CC[C:1]#[N+]/[C:2](N)=C/[O-] (ring opening): broken C1–C2; barrier 129 ± 9 kJ/mol; reaction energy 39 ± 2 kJ/mol

CCC1=[N:1][C:2]1(N)[CH:3]=O → CCC(=[NH:1])[C:2](N)=[C:3]=O (rearrangement): broken N1–C2, C3–H4; formed N1–H4; barrier 158 ± 9 kJ/mol; reaction energy -62 ± 2 kJ/mol

CC[C:1]1=[N:2][C:3]1(N)C=O → CC[C:1]#[N:2].[NH2+]=[C:3]=C[O-] (retro-[2+1] cycloaddition): broken C1–C3, N2–C3; barrier 162 ± 3 kJ/mol; reaction energy 96 ± 2 kJ/mol

C[CH2:1]C1=[N:2]C1(N)[CH:3]=[O:4] → C/[CH:1]=C1/[C@]2(N)[N:2]1[C@@H:3]2[OH:4] (rearrangement): broken C1–H5; formed N2–C3, O4–H5; barrier 232 ± 2 kJ/mol; reaction energy 106 ± 2 kJ/mol

C[CH2:1]C1=[N:2][C:3]1(N)C=O → C/[CH:1]=C(\[NH-:2])[C:3](=[NH2+])C=O (rearrangement): broken C1–H4, N2–C3; formed N2–H4; barrier 265 ± 9 kJ/mol; reaction energy 26 ± 2 kJ/mol

CCC1=[N:1][C:2]1(C=O)[NH2:3] → CCC(=[NH:1])[C:2](C=O)=[NH:3] (rearrangement): broken N1–C2, N3–H4; formed N1–H4; barrier 324 ± 2 kJ/mol; reaction energy -80 ± 2 kJ/mol

* * *

C[BH:1]CCCl.N/[C:2](CO)=[CH:3]/F → C[B:1](CCCl)[C:2](N)(CO)[CH2:3]F (addition): broken B1–H4; formed B1–C2, H4–C3; barrier 28 ± 3 kJ/mol; reaction energy -126 ± 3 kJ/mol

* * *

CC[O:1][NH:2][CH2:3]C(=O)O → CC[OH:1].O=C(O)[CH:3]=[NH:2] (loss of ethanol): broken O1–N2, C3–H4; formed O1–H4; barrier 217 ± 2 kJ/mol; reaction energy -74 ± 2 kJ/mol

CCO[NH:1]C[C:2](O)=[O:3] → CCO[N:1]1C[C:2]1(O)[OH:3] (rearrangement): broken N1–H4; formed N1–C2, O3–H4; barrier 287 ± 2 kJ/mol; reaction energy 141 ± 2 kJ/mol

CCON[CH2:1]C(O)=[O:2] → CCON[CH:1]=C(O)[OH:2] ([1,3] hydrogen shift): broken C1–H3; formed O2–H3; barrier 322 ± 2 kJ/mol; reaction energy 89 ± 2 kJ/mol

CC[O:1][NH:2][CH2:3][C:4](=O)O → CC[O:1][CH2:3][NH:2][C:4](=O)O (rearrangement): broken O1–N2, C3–C4; formed O1–C3, N2–C4; barrier 366 ± 3 kJ/mol; reaction energy -187 ± 2 kJ/mol

* * *

C=CC(=[O:1])[CH:2]1C[C:3]1(C)[CH3:4] → C=C/C([OH:1])=[CH:2]/C[C:3](C)=[CH2:4] (rearrangement): broken C2–C3, C4–H5; formed O1–H5; barrier 147 ± 2 kJ/mol; reaction energy 16 ± 2 kJ/mol

C=[CH:1]C(C1CC1(C)C)=[O:2] → C=[C:1]=C(C1CC1(C)C)[OH:2] ([1,3] hydrogen shift): broken C1–H3; formed O2–H3; barrier 292 ± 2 kJ/mol; reaction energy 114 ± 2 kJ/mol

* * *

F[C:1]1=[CH:2]NCN1.N=CC(N)(F)[OH:3] → N=C[C@@](N)(F)[O:3][C@H:2]1NCN[C@@H:1]1F (addition): broken O3–H4; formed C1–H4, C2–O3; barrier 139 ± 4 kJ/mol; reaction energy -100 ± 4 kJ/mol

FC1=C[NH:1]CN1.NC(O)(F)[CH:3]=[NH:2] → N[C@@](O)(F)[C@@H:3]([N:1]1C=C(F)NC1)[NH2:2] (addition): broken N1–H4; formed N1–C3, H4–N2; barrier 149 ± 4 kJ/mol; reaction energy -83 ± 4 kJ/mol

* * *

C=NC(C)CN1[NH:1]CC[PH:2]1 → C=NC(C)CN1[NH2+:1]CC[P-:2]1 (hydrogen shift): broken P2–H3; formed N1–H3; barrier 191 ± 3 kJ/mol; reaction energy 142 ± 3 kJ/mol

C=NC(C)[CH2:1]N1PCC[NH:2]1 → C=NC(C)[CH-:1]N1PCC[NH2+:2]1 ([1,3] hydrogen shift): broken C1–H3; formed N2–H3; barrier 296 ± 3 kJ/mol; reaction energy 294 ± 3 kJ/mol

C=NC(C)C[N:1]1N[CH2:2]CP1 → C=NC(C)C[NH+:1]1N[CH-:2]CP1 (hydrogen shift): broken C2–H3; formed N1–H3; barrier 308 ± 3 kJ/mol; reaction energy 285 ± 3 kJ/mol

C=NC(C)CN1P[CH2:3][CH2:2][NH:1]1 → C=NC(C)CN(P[CH3:3])[N:1]=[CH2:2] (rearrangement): broken N1–H4, C2–C3; formed C3–H4; barrier 425 ± 3 kJ/mol; reaction energy 32 ± 3 kJ/mol

* * *

C/C(=C(/C)[CH2:3][SiH3:4])[CH2:1][F:2] → CC(C(C)=[CH2:3])=[CH2:1].[F:2][SiH3:4] (fragmentation): broken C1–F2, C3–Si4; formed F2–Si4; barrier 196 ± 2 kJ/mol; reaction energy -99 ± 2 kJ/mol

C/C(=C(\CF)[CH3:1])[CH2:2][SiH3:3] → CC(C(CF)=[CH2:1])=[CH2:2].[SiH4:3] (fragmentation): broken C1–H4, C2–Si3; formed Si3–H4; barrier 256 ± 2 kJ/mol; reaction energy 121 ± 2 kJ/mol

C/C(=C(/C)[CH2:3][SiH3])[CH2:1][F:2] → CC(/C(C)=[CH:3]\[SiH3])=[CH2:1].[FH:2] (loss of hydrogen fluoride): broken C1–F2, C3–H4; formed F2–H4; barrier 286 ± 2 kJ/mol; reaction energy 40 ± 2 kJ/mol

C/C(C[SiH3:2])=C(\CF)[CH3:1] → CC1=C(CF)[CH2:1][SiH2:2]C1.[H:3][H:4] (loss of hydrogen): broken C1–H3, Si2–H4; formed C1–Si2, H3–H4; barrier 321 ± 2 kJ/mol; reaction energy 43 ± 2 kJ/mol